Computed reactions, easiest found (gas phase, electronic energies; reactants and products apart; closed-shell steps only)

Reactant: C=CC(C)(Cl)CCCl
Product: C=C/C(C)=C/CCl.Cl
Barrier: 48 ± 1 kcal/mol
Reaction energy: 15 ± 1 kcal/mol

Reactant: C=CC(C)(Cl)CCCl
Product: C=CC(=C)CCCl.Cl
Barrier: 49 ± 1 kcal/mol
Reaction energy: 16 ± 1 kcal/mol

Reactant: C=CC(C)(Cl)CCCl
Product: C/C=C(/C)Cl.C=CCl
Barrier: 61 ± 1 kcal/mol
Reaction energy: 23 ± 1 kcal/mol

Reactant: C=CC(C)(Cl)CCCl
Product: C/C=C(\C)Cl.C=CCl
Barrier: 62 ± 1 kcal/mol
Reaction energy: 25 ± 1 kcal/mol

Reactant: C=CC(C)(Cl)CCCl
Product: C=C=C(C)CCCl.Cl
Barrier: 62 ± 1 kcal/mol
Reaction energy: 30 ± 1 kcal/mol

Reactant: C=CC(C)(Cl)CCCl
Product: C=CC(C)(Cl)C=C.Cl
Barrier: 63 ± 1 kcal/mol
Reaction energy: 20 ± 1 kcal/mol

Reactant: C=CC(C)(Cl)CCCl
Product: C=CC(CCl)CCCl
Barrier: 66 ± 1 kcal/mol
Reaction energy: 5 ± 1 kcal/mol

Reactant: C=CC(C)(Cl)CCCl
Product: C[C@]1(Cl)CCC[C@@H]1Cl
Barrier: 82 ± 1 kcal/mol
Reaction energy: -19 ± 1 kcal/mol


Reactant: CC1CSC1=O.CCC(=S)CCl
Product: CCC(S)(CCl)OC1=C(C)CS1
Barrier: 32 ± 1 kcal/mol
Reaction energy: 8 ± 1 kcal/mol

Reactant: CC1CSC1=O.CCC(=S)CCl
Product: C/C=C(\CCl)S[C@]1(O)SC[C@H]1C
Barrier: 32 ± 1 kcal/mol
Reaction energy: 1 ± 1 kcal/mol


Reactant: C=C(C)[C@H](C#N)[C@@](O)(F)CO
Product: C=C(C)C(C#N)C(=O)CO.F
Barrier: 47 ± 1 kcal/mol
Reaction energy: 10 ± 1 kcal/mol

Reactant: C=C(C)[C@H](C#N)[C@@](O)(F)CO
Product: C=C(C)C=C=N.O=C(F)CO
Barrier: 49 ± 1 kcal/mol
Reaction energy: 27 ± 1 kcal/mol

Reactant: C=C(C)[C@H](C#N)[C@@](O)(F)CO
Product: C[C@@H]1CO[C@](F)(CO)[C@H]1C#N
Barrier: 74 ± 1 kcal/mol
Reaction energy: -11 ± 1 kcal/mol

Reactant: C=C(C)[C@H](C#N)[C@@](O)(F)CO
Product: C=C(C)C=C=N.O/C=C(/O)F
Barrier: 80 ± 1 kcal/mol
Reaction energy: 54 ± 1 kcal/mol

Reactant: C=C(C)[C@H](C#N)[C@@](O)(F)CO
Product: C#CC.N=C=CC(O)(F)CO
Barrier: 83 ± 1 kcal/mol
Reaction energy: 60 ± 1 kcal/mol


Reactant: COc1ccc(C(C)=C=O)cc1
Product: COC1=CC2C(=O)C(C)=C2C=C1
Barrier: 44 ± 1 kcal/mol
Reaction energy: 28 ± 1 kcal/mol

Reactant: COc1ccc(C(C)=C=O)cc1
Product: C=C(C=O)c1ccc(OC)cc1
Barrier: 68 ± 1 kcal/mol
Reaction energy: -1 ± 1 kcal/mol


Reactant: O=C=C(Br)COC(F)(F)F
Product: C=C(Br)C(=O)F.O=C(F)F
Barrier: 38 ± 1 kcal/mol
Reaction energy: -11 ± 1 kcal/mol

Reactant: O=C=C(Br)COC(F)(F)F
Product: C=C(Br)C(=O)OC(F)(F)F
Barrier: 42 ± 1 kcal/mol
Reaction energy: -19 ± 1 kcal/mol

Reactant: O=C=C(Br)COC(F)(F)F
Product: O=C/C(Br)=C/OC(F)(F)F
Barrier: 60 ± 1 kcal/mol
Reaction energy: -5 ± 1 kcal/mol


Reactant: COCC(C)=C=O
Product: C=C(C)C(=O)OC
Barrier: 43 ± 1 kcal/mol
Reaction energy: -27 ± 1 kcal/mol

Reactant: COCC(C)=C=O
Product: C=C(C)C=O.C=O
Barrier: 52 ± 1 kcal/mol
Reaction energy: 5 ± 1 kcal/mol

Reactant: COCC(C)=C=O
Product: CO/C=C(\C)C=O
Barrier: 56 ± 1 kcal/mol
Reaction energy: -10 ± 1 kcal/mol

Reactant: COCC(C)=C=O
Product: COCC1CC1=O
Barrier: 74 ± 1 kcal/mol
Reaction energy: 21 ± 1 kcal/mol

Reactant: COCC(C)=C=O
Product: CO[C@H]1C(=O)[C@H]1C
Barrier: 75 ± 1 kcal/mol
Reaction energy: 23 ± 1 kcal/mol

Reactant: COCC(C)=C=O
Product: C=O.CC(C)=C=O
Barrier: 76 ± 1 kcal/mol
Reaction energy: 10 ± 1 kcal/mol

Reactant: COCC(C)=C=O
Product: CC1=C(O)COC1
Barrier: 76 ± 1 kcal/mol
Reaction energy: -12 ± 1 kcal/mol

Reactant: COCC(C)=C=O
Product: CC1(C)COC1=O
Barrier: 79 ± 1 kcal/mol
Reaction energy: -30 ± 1 kcal/mol

Reactant: COCC(C)=C=O
Product: COC1C(C)=C1O
Barrier: 95 ± 1 kcal/mol
Reaction energy: 34 ± 1 kcal/mol

Reactant: COCC(C)=C=O
Product: COCC1=C(O)C1
Barrier: 99 ± 1 kcal/mol
Reaction energy: 42 ± 1 kcal/mol


Reactant: O=C=CC[SiH3]
Product: O=CC1C[SiH2]1
Barrier: 37 ± 1 kcal/mol
Reaction energy: 3 ± 1 kcal/mol

Reactant: O=C=CC[SiH3]
Product: [SiH3]OC1=CC1
Barrier: 60 ± 1 kcal/mol
Reaction energy: 20 ± 1 kcal/mol

Reactant: O=C=CC[SiH3]
Product: O=C1CC1[SiH3]
Barrier: 72 ± 1 kcal/mol
Reaction energy: 16 ± 1 kcal/mol

Reactant: O=C=CC[SiH3]
Product: C#CC[SiH2]O
Barrier: 73 ± 2 kcal/mol
Reaction energy: -21 ± 1 kcal/mol

Reactant: O=C=CC[SiH3]
Product: O=C/C=C/[SiH3]
Barrier: 74 ± 1 kcal/mol
Reaction energy: -3 ± 1 kcal/mol

Reactant: O=C=CC[SiH3]
Product: OC#CC[SiH3]
Barrier: 88 ± 1 kcal/mol
Reaction energy: 28 ± 1 kcal/mol


Reactant: NCC(=C=O)CCO
Product: NCC1=C(O)OCC1
Barrier: 46 ± 1 kcal/mol
Reaction energy: -9 ± 1 kcal/mol

Reactant: NCC(=C=O)CCO
Product: NCC1CCOC1=O
Barrier: 52 ± 1 kcal/mol
Reaction energy: -31 ± 1 kcal/mol

Reactant: NCC(=C=O)CCO
Product: NC[C@]1(C=O)C[C@@H]1O
Barrier: 52 ± 1 kcal/mol
Reaction energy: 3 ± 1 kcal/mol

Reactant: NCC(=C=O)CCO
Product: C=N.OC#CCCO
Barrier: 55 ± 1 kcal/mol
Reaction energy: 55 ± 1 kcal/mol

Reactant: NCC(=C=O)CCO
Product: C=C(C=O)CN.C=O
Barrier: 61 ± 1 kcal/mol
Reaction energy: 20 ± 1 kcal/mol

Reactant: NCC(=C=O)CCO
Product: C=N.O=C=CCCO
Barrier: 72 ± 1 kcal/mol
Reaction energy: 26 ± 1 kcal/mol

Reactant: NCC(=C=O)CCO
Product: C=O.CC(=C=O)CN
Barrier: 95 ± 1 kcal/mol
Reaction energy: 23 ± 1 kcal/mol


Reactant: O=C=C(COC(F)(F)F)OC(F)(F)F
Product: C=C(OC(F)(F)F)C(=O)F.O=C(F)F
Barrier: 38 ± 1 kcal/mol
Reaction energy: -15 ± 1 kcal/mol

Reactant: O=C=C(COC(F)(F)F)OC(F)(F)F
Product: C=C(OC(F)(F)F)C(=O)OC(F)(F)F
Barrier: 41 ± 1 kcal/mol
Reaction energy: -23 ± 1 kcal/mol


Reactant: C=CC(C)=C=O
Product: CC1=CCC1=O
Barrier: 29 ± 1 kcal/mol
Reaction energy: 0 ± 1 kcal/mol

Reactant: C=CC(C)=C=O
Product: C[C@]12C[C@H]1C2=O
Barrier: 71 ± 1 kcal/mol
Reaction energy: 22 ± 1 kcal/mol

Reactant: C=CC(C)=C=O
Product: C=CC1CC1=O
Barrier: 77 ± 1 kcal/mol
Reaction energy: 24 ± 1 kcal/mol

Reactant: C=CC(C)=C=O
Product: Cc1[c-][oH+]cc1
Barrier: 91 ± 2 kcal/mol
Reaction energy: 69 ± 1 kcal/mol

Reactant: C=CC(C)=C=O
Product: C=CC1=C(O)C1
Barrier: 97 ± 1 kcal/mol
Reaction energy: 40 ± 1 kcal/mol


Reactant: CN(C)C(=C=O)Cc1cccs1
Product: CN(C)/C([C]O)=C/c1cccs1
Barrier: 62 ± 1 kcal/mol
Reaction energy: 40 ± 1 kcal/mol

Reactant: CN(C)C(=C=O)Cc1cccs1
Product: C=NC.OC#CCc1cccs1
Barrier: 65 ± 1 kcal/mol
Reaction energy: 42 ± 1 kcal/mol


Reactant: COCC(Br)=C=O
Product: C=C(Br)C(=O)OC
Barrier: 45 ± 1 kcal/mol
Reaction energy: -28 ± 1 kcal/mol

Reactant: COCC(Br)=C=O
Product: C=C(Br)C=O.C=O
Barrier: 51 ± 1 kcal/mol
Reaction energy: 4 ± 1 kcal/mol

Reactant: COCC(Br)=C=O
Product: CO/C=C(\Br)C=O
Barrier: 53 ± 1 kcal/mol
Reaction energy: -10 ± 1 kcal/mol

Reactant: COCC(Br)=C=O
Product: OC1=C(Br)COC1
Barrier: 75 ± 1 kcal/mol
Reaction energy: -17 ± 1 kcal/mol

Reactant: COCC(Br)=C=O
Product: CC1(Br)COC1=O
Barrier: 75 ± 1 kcal/mol
Reaction energy: -32 ± 1 kcal/mol

Reactant: COCC(Br)=C=O
Product: C=O.CC(Br)=C=O
Barrier: 77 ± 2 kcal/mol
Reaction energy: 9 ± 1 kcal/mol

Reactant: COCC(Br)=C=O
Product: C.O=C=C(Br)C=O
Barrier: 89 ± 2 kcal/mol
Reaction energy: -5 ± 1 kcal/mol